Computed activation energies (electronic energies, gas phase; machine-learned potential, ±3 kJ/mol)

From NCC(=O)SC(O)C=O

| product | barrier (kJ/mol) | kind |
|---|---|---|
| NCC(O)=S.O=CC=O | 99 |  |
| NCC(=O)SC=O.[C-]#[O+].[H][H] | 276 |  |
| N/C=C(/O)SC(O)C=O | 294 | [1,3] hydrogen shift |